Loss of bromomethane, calculated reaction energy and barrier (gas phase, no zero-point energy; products apart; closed-shell steps only)

(reaction energy, barrier; kcal/mol)
- BrCNC1=CN1 → CBr.N=C1C=N1: -7.6 ± 0.4, 55.4 ± 2.0
- CCOC(O)(CC)CBr → CBr.CCOC(=O)CC: -1.9 ± 0.6, 75.7 ± 0.7
- CC(Br)N(C)CN → C/C=N\CN.CBr: 21.3 ± 0.5, 76.7 ± 0.5
- CN(CBr)CCCF → C=NCCCF.CBr: 20.6 ± 0.6, 78.3 ± 0.7
- CN(CBr)CCCF → C/N=C/CCF.CBr: 18.1 ± 0.6, 90.9 ± 2.1